[1,2] shift of a group, calculated barrier and reaction energy (gas phase, electronic energies; closed-shell steps only)

(barrier, reaction energy; kJ/mol)
O=C(Cc1ccc([N+](=O)[O-])cc1)OO[N+](=O)[O-] | O=NOc1ccc(CC(=O)OO[N+](=O)[O-])cc1 | 271 ± 5 | 5 ± 5
[C-]#[N+]CS(C)(=O)=O | CS(=O)(=O)CC#N | 166 ± 2 | -100 ± 2
[C-]#[N+]CCC(=O)O | N#CCCC(=O)O | 166 ± 2 | -96 ± 2
[C-]#[N+]CC(F)F | N#CCC(F)F | 168 ± 2 | -98 ± 2
[C-]#[N+]Cc1ccc(OC)cc1 | COc1ccc(CC#N)cc1 | 156 ± 3 | -98 ± 3
[C-]#[N+]C[Si](C)(C)C | C[Si](C)(C)CC#N | 153 ± 2 | -110 ± 2
NC[SiH]([O-])N=[SH+] | NCN(S)[SiH]=O | 44 ± 9 | -206 ± 2
O=[N+]([O-])CC(Cl)Cl | O=NOCC(Cl)Cl | 277 ± 2 | 0 ± 2
CC(=N)P(O)CF | C=P(O)(F)C(C)=N | 244 ± 2 | -52 ± 2
[C-]#[N+]CCCO | N#CCCCO | 165 ± 2 | -99 ± 2